Loss of methanethiol: 4 computed examples (gas phase, electronic energies; closed-shell steps only; ±0.5 kcal/mol)

barrier in kcal/mol
C[SiH2]CC(S)SC>>CS.C[SiH2]CC=S  39.1
CS/C(C)=C1/COC(C)C1>>C=C=C1COC(C)C1.CS  88.8
C=NC(O)(C=O)SC>>C=NC(=O)C=O.CS  50.0
O=P(O)(O)CS>>CS.O=P(=O)O  69.5